Loss of acetaldehyde: 12 computed examples (gas phase, no zero-point energy; closed-shell steps only; ±0.6 kcal/mol)

barrier in kcal/mol
- CO[C@@H](C)C#CN[C@@H](C)O → CC=O.COC(C)C=C=N: 37.9
- C=CO[C@@](C)(N)[C@@H](C)N → C=C(N)C(C)N.CC=O: 38.9
- C=COC(C)(C)C#N → C=C(C)C#N.CC=O: 44.8
- C[C@@H](O)OP[C@@H](C)S → CC(S)PO.CC=O: 49.1
- CCOC(=O)N(C)OCC → CC=O.CCO/C(O)=N/C: 56.8
- CC(=O)C(CN)CBr → CC=O.N/C=C/CBr: 65.9
- CC1=C(C(C)O)CNN1 → CC1=CCNN1.CC=O: 66.5
- CCOPC(C)C → CC(C)P.CC=O: 79.6
- CCC1(C(C)=O)CC=C1F → CC=O.CCC1=CC=C1F: 84.0
- C[C@@H](O)[C@@H](BN)ON → CC=O.NBCON: 87.8
- C[C@@H]1ON[C@H](N)[C@H]1[C@@H](C)O → CC=O.C[C@H]1C[C@@H](N)NO1: 95.3
- C=CC(C)(Br)C(=O)OCC → C=CC(C)(Br)[C]O.CC=O: 105.6